Substituent effects on [R]C[N+](=O)[O-] ([1,2] shift of a group), computed (gas phase, electronic energies; closed-shell steps only; lowest routes found; machine-learned potential)

R = nitro: O=[N+]([O-])C[N+](=O)[O-] → O=NOC[N+](=O)[O-]

| R | barrier (eV) | reaction energy (eV) |
|---|---|---|
| dimethylamino | 1.43 ± 0.02 | 0.00 ± 0.02 |
| amino | 1.97 ± 0.02 | 0.05 ± 0.02 |
| methoxy | 2.18 ± 0.02 | -0.09 ± 0.02 |
| methylthio | 2.33 ± 0.02 | 0.05 ± 0.02 |
| hydroxy | 2.44 ± 0.02 | -0.05 ± 0.02 |
| trifluoromethoxy | 2.68 ± 0.03 | -0.20 ± 0.03 |
| cyclopropyl | 2.71 ± 0.02 | 0.11 ± 0.02 |
| methylsulfinyl | 2.75 ± 0.02 | -0.06 ± 0.02 |
| fluoro | 2.76 ± 0.02 | -0.25 ± 0.02 |
| ethynyl | 2.77 ± 0.02 | 0.04 ± 0.02 |
| 2-hydroxyethyl | 2.78 ± 0.02 | 0.13 ± 0.02 |
| oxiranyl | 2.81 ± 0.02 | 0.06 ± 0.02 |
| aminomethyl | 2.81 ± 0.02 | 0.11 ± 0.02 |
| ethyl | 2.81 ± 0.02 | 0.13 ± 0.02 |
| isopropyl | 2.81 ± 0.02 | 0.13 ± 0.02 |
| tert-butyl | 2.82 ± 0.03 | 0.09 ± 0.02 |
| hydroxymethyl | 2.82 ± 0.02 | 0.15 ± 0.02 |
| methyl | 2.84 ± 0.02 | 0.11 ± 0.02 |
| chloromethyl | 2.85 ± 0.02 | 0.06 ± 0.02 |
| chloro | 2.86 ± 0.02 | -0.15 ± 0.02 |
| propargyl | 2.86 ± 0.02 | 0.07 ± 0.02 |
| cyano | 2.88 ± 0.02 | -0.04 ± 0.02 |
| bromo | 2.88 ± 0.02 | -0.15 ± 0.02 |
| silyl | 2.89 ± 0.02 | 0.23 ± 0.02 |
| cyanomethyl | 2.89 ± 0.02 | 0.02 ± 0.02 |
| nitro | 2.89 ± 0.02 | -0.33 ± 0.02 |
| fluoromethyl | 2.90 ± 0.02 | 0.07 ± 0.02 |
| trimethylsilyl | 2.92 ± 0.03 | 0.31 ± 0.02 |
| methoxymethyl | 2.92 ± 0.02 | 0.11 ± 0.02 |
| trifluoromethyl | 2.93 ± 0.02 | -0.10 ± 0.02 |
| difluoromethyl | 2.93 ± 0.02 | 0.04 ± 0.02 |
| dimethylphosphino | 2.96 ± 0.02 | 0.22 ± 0.02 |
| H | 2.99 ± 0.01 | 0.15 ± 0.01 |
| dihydroxyboryl | 3.05 ± 0.02 | 0.26 ± 0.02 |